Calculated barriers (gas phase, electronic energies; relative to the pair in contact; ±0.5 kcal/mol)

{
 "reactant": "CC#[O+].ClC1CN1",
 "reactions_kcal_mol": [
  {
   "product": "CC(=O)C/[NH+]=C/Cl",
   "barrier": 19.8
  },
  {
   "product": "C/[NH+]=C/Cl.C=C=O",
   "barrier": 36.8
  }
 ]
}